[R]C1COC(=O)C1: calculated barriers against R (gas phase, electronic energies; closed-shell steps only; lowest routes found; ±0.5 kcal/mol)

R = acetoxy: CC(=O)OC1COC(=O)C1 → CC(=O)OC(C=C=O)CO

barrier, kcal/mol
O=C1CC(F)CO1 → O=C=CC(F)CO: 77.9
O=C1CC(Br)CO1 → O=C=CC(Br)CO: 78.6
O=C1CC(Cl)CO1 → O=C=CC(Cl)CO: 78.7
CC(=O)OC1COC(=O)C1 → CC(=O)OC(C=C=O)CO: 78.9
CC(=O)NC1COC(=O)C1 → CC(=O)NC(C=C=O)CO: 79.5
O=C1CC(S)CO1 → O=C=CC(S)CO: 80.2
NC1COC(=O)C1 → NC(C=C=O)CO: 80.2
O=C1CC(C(=O)O)CO1 → O=C=CC(CO)C(=O)O: 80.2
CN(C)C1COC(=O)C1 → CN(C)C(C=C=O)CO: 80.5
C#CCC1COC(=O)C1 → C#CCC(C=C=O)CO: 80.6
NCC1COC(=O)C1 → NCC(C=C=O)CO: 80.7
O=C1CC(B(O)O)CO1 → O=C=CC(CO)B(O)O: 84.7